Calculated relative energies of isomers, kcal/mol (electronic energies, gas phase; best shapes found; ±0.6 kcal/mol)

CC[Si@H](O)[C@@H]1CC1(C)C  0.0
C/C=C\C(C)(C)C[SiH2]O  7.3
C[C@H]([SiH2]O)[C@@H]1CC1(C)C  11.0

CN/N=C\SO  0.0
CS(=O)/C=N\N  1.4
C[S+](O)/C=N\[NH-]  26.7
[CH2-][S+](O)/C=N\N  30.1

CNC(=S)C(=O)PC  0.0
CNC(=S)C1OP1C  2.9
CNC(=S)/C(O)=P\C  10.8
C/N=C(\S)C(=O)PC  10.9

NC(=O)/C=C\CC1(F)C=C1  0.0
C=C[C@H](C(N)=O)[C@@H]1C=C1F  13.9
C=C/C=C(/N)OC1(F)C=C1  27.9

C=CC(=N)CC(C)N  0.0
C[C@H]1C[C@@]2(CCN2)N1  18.6
CC(N)CC1=CCN1  19.5
CC(N)/C=C1/[CH-]C[NH2+]1  62.6

CCC(C)(F)/C(F)=N/N  0.0
CC(C)(CF)/C(F)=N/N  1.9
CC(C)(CF)/C(F)=[NH+]/[NH-]  33.7